Calculated start, saddle point and product (gas phase, electronic energies; machine-learned potential, ±2 kJ/mol)

CCCCC(O)(Br)Br → Br.CCCCC(=O)Br (loss of hydrogen bromide)

18
reactant, positions in Å
C 1.63 1.35 -1.22
C 1.76 0.39 -0.05
C 0.45 0.18 0.72
C -0.60 -0.51 -0.12
C -1.88 -0.90 0.58
O -2.71 -1.49 -0.32
Br -1.51 -2.16 2.06
Br -2.76 0.67 1.38
H 0.93 0.98 -1.98
H 2.59 1.50 -1.71
H 1.27 2.32 -0.88
H 2.51 0.76 0.65
H 2.12 -0.58 -0.40
H 0.08 1.14 1.06
H 0.65 -0.43 1.61
H -0.92 0.12 -0.96
H -0.20 -1.44 -0.54
H -3.53 -1.75 0.12

18
transition state, 140 kJ/mol above the reactant
C 1.75 1.35 -1.17
C 1.73 0.34 -0.03
C 0.36 0.20 0.63
C -0.69 -0.33 -0.35
C -2.01 -0.62 0.26
O -2.73 -1.57 -0.16
Br -1.81 -2.47 2.31
Br -2.79 0.72 1.31
H 1.13 1.04 -2.01
H 2.76 1.47 -1.56
H 1.40 2.32 -0.83
H 2.44 0.63 0.73
H 2.05 -0.64 -0.40
H 0.04 1.17 1.01
H 0.41 -0.49 1.47
H -0.88 0.40 -1.14
H -0.36 -1.26 -0.81
H -2.93 -2.13 0.72

18
product, -10 kJ/mol relative to the reactant
C 1.75 1.57 -1.09
C 1.70 0.30 -0.26
C 0.34 0.04 0.39
C -0.75 -0.19 -0.66
C -2.04 -0.56 0.02
O -2.51 -1.65 0.13
Br -1.95 -2.97 3.30
Br -2.93 0.97 0.85
H 1.09 1.53 -1.95
H 2.76 1.76 -1.46
H 1.46 2.43 -0.48
H 2.45 0.36 0.54
H 1.98 -0.56 -0.87
H 0.07 0.90 1.01
H 0.40 -0.83 1.04
H -0.92 0.70 -1.26
H -0.48 -1.03 -1.30
H -2.54 -2.62 2.05

Changing bonds at start, saddle and product (Å; atoms numbered as listed): C5–Br7 1.97, 2.77, 4.07; O6–H18 0.96, 1.06, 2.16; Br7–H18 2.83, 1.98, 1.42